Lowest calculated barriers found (gas phase, no zero-point energy; reactants and products apart; closed-shell steps only)

# N=C(Cl)CCl
  Cl.N#CCCl   Ea = 45.1 ± 0.3 kcal/mol, reaction energy +6.8 ± 0.3 kcal/mol  (loss of hydrogen chloride)
  Cl.N=C=CCl   Ea = 53.0 ± 0.3 kcal/mol, reaction energy +32.8 ± 0.3 kcal/mol  (loss of hydrogen chloride)
  ClC1(Cl)CN1   Ea = 78.7 ± 2.0 kcal/mol, reaction energy +24.5 ± 0.3 kcal/mol
  Cl.ClC1=NC1   Ea = 78.8 ± 0.3 kcal/mol, reaction energy +45.4 ± 0.3 kcal/mol  (loss of hydrogen chloride)
  N/C(Cl)=C/Cl   Ea = 88.8 ± 0.3 kcal/mol, reaction energy +7.6 ± 0.3 kcal/mol  ([1,3] hydrogen shift)
  ClC/C=N\Cl   Ea = 94.8 ± 0.4 kcal/mol, reaction energy +26.2 ± 0.4 kcal/mol
  CCl.N#CCl   Ea = 104.1 ± 0.5 kcal/mol, reaction energy +20.2 ± 0.3 kcal/mol  (loss of chloromethane)


# CC(=C=C(O)NN)NCP
  C/C(=C\C(=O)NN)NCP   Ea = 26.4 ± 0.7 kcal/mol, reaction energy -43.5 ± 0.7 kcal/mol  ([1,3] hydrogen shift)
  CC(=C=C=O)NCP.NN   Ea = 37.8 ± 0.7 kcal/mol, reaction energy +4.0 ± 0.7 kcal/mol
  C/C(=C\C(O)=N\N)NCP   Ea = 40.7 ± 0.7 kcal/mol, reaction energy -35.0 ± 0.7 kcal/mol  ([1,3] hydrogen shift)


# CC1(NO)CCCS1
  C/C(CCCS)=N\O   Ea = 47.0 ± 0.6 kcal/mol, reaction energy +5.2 ± 0.6 kcal/mol
  CC1(O)NCCCS1   Ea = 78.0 ± 0.6 kcal/mol, reaction energy -27.9 ± 0.6 kcal/mol
  CNC1(O)CCCS1   Ea = 80.9 ± 0.6 kcal/mol, reaction energy -28.3 ± 0.6 kcal/mol
  CCCS/C(C)=N\O   Ea = 100.8 ± 0.6 kcal/mol, reaction energy +5.4 ± 0.6 kcal/mol
  CC1([NH2+][O-])CCCS1   Ea = 103.5 ± 0.6 kcal/mol, reaction energy +17.4 ± 0.6 kcal/mol  ([1,2] hydrogen shift)


# N/C=C1/CCCSC1=S
  N=CC1=C(S)SCCC1   Ea = 12.8 ± 0.6 kcal/mol, reaction energy +9.7 ± 0.6 kcal/mol  ([1,5] hydrogen shift)
  NCC(=C=S)CCC=S   Ea = 72.1 ± 0.6 kcal/mol, reaction energy +42.5 ± 0.6 kcal/mol


# CC1NN=C1P
  C/C=C(\P)N=N   Ea = 29.5 ± 0.4 kcal/mol, reaction energy -1.6 ± 0.4 kcal/mol  (ring opening)
  CC=N.N#CP   Ea = 38.5 ± 2.1 kcal/mol, reaction energy -24.4 ± 0.4 kcal/mol  (retro-[2+2] cycloaddition)
  CC1=[NH+][N-]C1P   Ea = 48.6 ± 0.4 kcal/mol, reaction energy +24.9 ± 0.4 kcal/mol  ([1,2] hydrogen shift)
  CC1NNC1=P   Ea = 52.3 ± 0.5 kcal/mol, reaction energy +2.7 ± 0.4 kcal/mol  ([1,3] hydrogen shift)


# O=C1CC(F)C1.S=C=C1NCO1
  F[C@@H]1C=C(O[C@]2(C=S)NCO2)C1   Ea = 26.9 ± 2.2 kcal/mol, reaction energy -24.9 ± 2.2 kcal/mol  (addition)
  O[C@]1(N2COC2=C=S)C[C@H](F)C1   Ea = 32.5 ± 2.2 kcal/mol, reaction energy -16.3 ± 2.2 kcal/mol  (addition)
  O=C1C[C@@H](F)CC(=S)[C@@]12NCO2   Ea = 38.7 ± 2.2 kcal/mol, reaction energy -62.4 ± 2.2 kcal/mol


# C[C@@]1([C@H](N)C#C[C@@H]2CN2)CO1
  C[C@@H](C=O)[C@H](N)C#C[C@@H]1CN1   Ea = 63.1 ± 2.1 kcal/mol, reaction energy -18.4 ± 0.8 kcal/mol


# CC1(C)OCOC(Cl)=C1P
  C=O.CC(C)=C(P)C(=O)Cl   Ea = 34.0 ± 0.7 kcal/mol, reaction energy +11.7 ± 0.7 kcal/mol  (retro-[4+2] cycloaddition)
  CC1(C)OCO[C@@]2(Cl)P[C@@H]12   Ea = 53.6 ± 2.1 kcal/mol, reaction energy +4.0 ± 0.7 kcal/mol
  CC1(C)OCOC(Cl)C1=P   Ea = 64.5 ± 0.7 kcal/mol, reaction energy +4.8 ± 0.7 kcal/mol  ([1,3] hydrogen shift)